Computed reactions, easiest found (gas phase, no zero-point energy; products apart; closed-shell steps only; machine-learned potential)

# COC[C@@H](C)[C@@H]1CN1
1. COCC(C)C(C)=N; barrier 61 ± 2 kcal/mol   ΔE = -20 ± 1 kcal/mol
2. C=O.CC(C)C1CN1; barrier 89 ± 2 kcal/mol   ΔE = +9 ± 1 kcal/mol

* * *

# CC1=C(C(C)C(=O)Cl)OC1
1. C=C(C)C(=O)C(C)C(=O)Cl; barrier 29 ± 1 kcal/mol   ΔE = -27 ± 1 kcal/mol
2. CC(=C=O)C1=C(C)CO1.Cl; barrier 48 ± 1 kcal/mol   ΔE = +27 ± 1 kcal/mol
3. C=C1CO[C@@]12[C@@H](C)[C@]2(O)Cl; barrier 51 ± 1 kcal/mol   ΔE = +31 ± 1 kcal/mol
4. CC1=C(/C(C)=C(\O)Cl)OC1; barrier 76 ± 1 kcal/mol   ΔE = +11 ± 1 kcal/mol
5. C=O.CC#CC(C)C(=O)Cl; barrier 77 ± 1 kcal/mol   ΔE = +21 ± 1 kcal/mol

* * *

# C[BH-](C)OC(=[OH+])CC(N)=O
1. C=C(N)O.CBC.O=C=O; barrier 36 ± 1 kcal/mol   ΔE = +29 ± 1 kcal/mol
2. C[BH-](C)OC(=[OH+])CC(=N)O; barrier 48 ± 1 kcal/mol   ΔE = +12 ± 1 kcal/mol

* * *

# C/C=C(/C(=S)CBr)C(C)SC
1. C/C=C(\CC)C(=S)CBr.C=S; barrier 40 ± 1 kcal/mol   ΔE = +26 ± 1 kcal/mol
2. C/C=C(/CC)C(=S)CBr.C=S; barrier 43 ± 1 kcal/mol   ΔE = +28 ± 1 kcal/mol
3. C=C/C(=C(\S)CBr)C(C)SC; barrier 49 ± 1 kcal/mol   ΔE = +4 ± 1 kcal/mol
4. CC/C(=C1/S[C@@H]1Br)[C@H](C)SC; barrier 64 ± 2 kcal/mol   ΔE = +8 ± 1 kcal/mol
5. C=CSC.CC=C=C(S)CBr; barrier 65 ± 1 kcal/mol   ΔE = +39 ± 1 kcal/mol
6. C.C=C/C(=C/SC)C(=S)CBr; barrier 79 ± 1 kcal/mol   ΔE = +19 ± 1 kcal/mol

* * *

# C[SiH]([SiH3])/C=C/N
1. C[Si@@H]1[SiH2][C@@H]1CN; barrier 60 ± 1 kcal/mol   ΔE = +17 ± 1 kcal/mol
2. C[SiH]([SiH3])CC=N; barrier 65 ± 1 kcal/mol   ΔE = 0 ± 1 kcal/mol
3. C#C[SiH](C)[SiH3].N; barrier 72 ± 1 kcal/mol   ΔE = +28 ± 1 kcal/mol
4. C/[SiH]=C\C=N.[SiH4]; barrier 79 ± 1 kcal/mol   ΔE = +47 ± 1 kcal/mol
5. C=CN.C=[SiH][SiH3]; barrier 80 ± 1 kcal/mol   ΔE = +53 ± 1 kcal/mol
6. C=C[SiH](C)[SiH2]N; barrier 89 ± 1 kcal/mol   ΔE = -17 ± 1 kcal/mol
7. C.N=C/C=[SiH]/[SiH3]; barrier 90 ± 1 kcal/mol   ΔE = +43 ± 1 kcal/mol

* * *

# S=C1OCCC12CO2
1. OCC1=CCOC1=S; barrier 61 ± 1 kcal/mol   ΔE = -19 ± 1 kcal/mol
2. C=C1CCOC(=S)O1; barrier 64 ± 2 kcal/mol   ΔE = -11 ± 1 kcal/mol
3. O=CC1=C(S)OCC1; barrier 79 ± 2 kcal/mol   ΔE = -18 ± 1 kcal/mol
4. C=CC1(C(O)=S)CO1; barrier 81 ± 1 kcal/mol   ΔE = +8 ± 1 kcal/mol
5. O=CCC1(C=S)CO1; barrier 83 ± 1 kcal/mol   ΔE = +13 ± 1 kcal/mol